Computed reactions, easiest found (gas phase, no zero-point energy; reactants and products apart; closed-shell steps only; machine-learned potential)

From C#CC[C@]1(F)O[C@]1(C)[SiH3]
* C=C=CC(C)([SiH3])C(=O)F, barrier 41.0 ± 0.7 kcal/mol, ΔE = -34.7 ± 0.6 kcal/mol
* C#CCC(O)(F)C(=C)[SiH3], barrier 52.0 ± 0.6 kcal/mol, ΔE = -16.1 ± 0.6 kcal/mol
* C=C1C[C@]2(F)O[C@]2(C)[SiH2]1, barrier 52.6 ± 0.7 kcal/mol, ΔE = -36.9 ± 0.6 kcal/mol
* C#CCC(O)(F)C(C)=[SiH2], barrier 63.1 ± 0.7 kcal/mol, ΔE = 1.6 ± 0.6 kcal/mol
* C[C@]1([SiH3])OC=C2C[C@]21F, barrier 64.0 ± 0.7 kcal/mol, ΔE = 15.7 ± 0.6 kcal/mol
* C#C/C=C(\F)C(C)(O)[SiH3], barrier 65.6 ± 0.6 kcal/mol, ΔE = -4.9 ± 0.6 kcal/mol

* * *

From S=NS/N=C1/CN1
* [S-]N/[S+]=N\C1=NC1, barrier 23.2 ± 2.1 kcal/mol, ΔE = 12.8 ± 2.1 kcal/mol  ([1,5] hydrogen shift)
* C[N-]c1nsn[s+]1, barrier 49.8 ± 0.6 kcal/mol, ΔE = -43.0 ± 0.5 kcal/mol

* * *

From C=C(C)C(C)=C(Cl)Cl
* CC1=C(C)C(Cl)(Cl)C1, barrier 41.3 ± 0.6 kcal/mol, ΔE = -2.3 ± 0.6 kcal/mol  (ring closure (ring of 4))

* * *

From C=NNC(=C)/N=N/CCO
* C#N.CC(=N)/N=N/CCO, barrier 39.4 ± 0.7 kcal/mol, ΔE = -14.7 ± 0.7 kcal/mol  (loss of hydrogen cyanide)
* C=NN/C(C)=N/N=C\CO, barrier 63.9 ± 2.2 kcal/mol, ΔE = -12.1 ± 0.7 kcal/mol  ([1,5] hydrogen shift)
* C=N/N=C(\CCO)NN=C, barrier 74.0 ± 2.1 kcal/mol, ΔE = -8.8 ± 0.7 kcal/mol  ([1,5] shift of a group)

* * *

From CC1=C(N=O)OCOC1
* CC12COCOC1=NO2, barrier 40.2 ± 0.6 kcal/mol, ΔE = 4.1 ± 0.6 kcal/mol  (ring closure (ring of 4))
* C=C(C)C(=O)N=O.C=O, barrier 40.7 ± 2.1 kcal/mol, ΔE = 20.7 ± 2.1 kcal/mol  (retro-[4+2] cycloaddition)
* C1OCC2CON=C2O1, barrier 65.4 ± 0.6 kcal/mol, ΔE = -17.6 ± 0.6 kcal/mol
* CC1=COCO/C1=N\O, barrier 78.3 ± 0.6 kcal/mol, ΔE = -22.1 ± 0.6 kcal/mol  ([1,5] hydrogen shift)

* * *

From O=C(O)C#CCC(=O)CS
* O=C(O)/C=C1/CC(=O)CS1, barrier 55.8 ± 0.7 kcal/mol, ΔE = -40.1 ± 0.7 kcal/mol
* O=C(C=[SH+])CC=C=C([O-])O, barrier 57.7 ± 2.1 kcal/mol, ΔE = 45.6 ± 2.1 kcal/mol  ([1,4] hydrogen shift)
* O=C(O)c1ccc(CS)o1, barrier 59.5 ± 0.7 kcal/mol, ΔE = -34.0 ± 0.7 kcal/mol
* O=C(O)C#C/C=C(/O)CS, barrier 63.2 ± 0.7 kcal/mol, ΔE = 4.3 ± 0.7 kcal/mol  ([1,3] hydrogen shift)
* O=C(O)C#CC/C(O)=C\S, barrier 67.2 ± 0.7 kcal/mol, ΔE = 10.3 ± 0.7 kcal/mol  ([1,3] hydrogen shift)
* O=C(O)C1=C=CC(CS)O1, barrier 67.3 ± 0.7 kcal/mol, ΔE = 45.3 ± 0.7 kcal/mol
* C=S.O=CCC#CC(=O)O, barrier 114.8 ± 0.7 kcal/mol, ΔE = 33.2 ± 0.7 kcal/mol

* * *

From C=CC1=C(C(=C)NC)OC1
* C=CC(=C)C(=O)C(=C)NC, barrier 27.5 ± 0.7 kcal/mol, ΔE = -23.6 ± 0.7 kcal/mol  (ring opening)
* C=CC1=CO/C1=C(\C)NC, barrier 72.3 ± 0.7 kcal/mol, ΔE = 8.8 ± 0.7 kcal/mol  ([1,5] hydrogen shift)

* * *

From NC#CN=C=O.NC=C(N)N
* NC#C/N=C(/[O-])C(N)C(N)=[NH2+], barrier 6.7 ± 0.8 kcal/mol, ΔE = -14.2 ± 0.8 kcal/mol  (addition)
* N=CC(N)(N)/C(N)=C/N=C=O, barrier 29.2 ± 0.8 kcal/mol, ΔE = -49.6 ± 0.8 kcal/mol  (addition)

* * *

From C[C@]1(CS)C[C@@H]1[C@@H](O)[SiH3]
* C[C@H]([C@@H](O)[SiH3])[C@@]1(C)CS1, barrier 58.9 ± 0.6 kcal/mol, ΔE = -10.8 ± 0.6 kcal/mol

* * *

From C#CC1(C)CSC(=O)N1
* C#CC1(C)CSC(O)=N1, barrier 52.1 ± 0.6 kcal/mol, ΔE = 12.9 ± 0.6 kcal/mol  ([1,3] hydrogen shift)
* CC1=C=COC(=N)SC1, barrier 67.9 ± 0.6 kcal/mol, ΔE = 37.6 ± 0.6 kcal/mol  ([3,3] sigmatropic shift)
* C#CC(C)(CS)N=C=O, barrier 69.5 ± 0.6 kcal/mol, ΔE = 14.8 ± 0.6 kcal/mol
* C#CC(=C)CSC(=N)O, barrier 78.2 ± 0.6 kcal/mol, ΔE = 29.2 ± 0.6 kcal/mol
* C=C1N2C(=O)SCC12C, barrier 79.3 ± 0.7 kcal/mol, ΔE = 11.0 ± 0.6 kcal/mol
* C#CC(=C)CSC(N)=O, barrier 82.4 ± 2.1 kcal/mol, ΔE = 12.4 ± 0.6 kcal/mol
* C#C/C(C)=C/SC(N)=O, barrier 85.4 ± 0.6 kcal/mol, ΔE = 9.4 ± 0.6 kcal/mol

* * *

From C=C1SN(C)OCN1C
* C=NOCN(C)C(C)=S, barrier 40.7 ± 0.7 kcal/mol, ΔE = -20.7 ± 0.7 kcal/mol

* * *

From C=C1NCC(C#N)S1
* S=C1CN=C=CCN1, barrier 53.0 ± 0.6 kcal/mol, ΔE = 33.0 ± 0.6 kcal/mol  ([3,3] sigmatropic shift)
* CC1=NCC(C#N)S1, barrier 60.1 ± 0.6 kcal/mol, ΔE = -12.9 ± 0.6 kcal/mol  ([1,3] hydrogen shift)
* C=NC(=C)SC=C=N, barrier 65.4 ± 0.6 kcal/mol, ΔE = 41.1 ± 0.6 kcal/mol
* C=C=NCC(S)C#N, barrier 67.6 ± 0.6 kcal/mol, ΔE = 22.6 ± 0.6 kcal/mol
* S=C1CC2=NC2CN1, barrier 79.5 ± 0.6 kcal/mol, ΔE = 28.3 ± 0.6 kcal/mol
* CC(=S)N/C=C/C#N, barrier 79.6 ± 2.1 kcal/mol, ΔE = -6.7 ± 0.6 kcal/mol
* CC1=[NH+][CH-]C(C#N)S1, barrier 79.7 ± 0.6 kcal/mol, ΔE = 29.1 ± 0.6 kcal/mol  ([1,4] hydrogen shift)